Calculated reactions (gas phase, electronic energies; relative to separate molecules; machine-learned potential)

reactant: CC(=N)[C:1]1(C)C=C[CH2:2]1
product: CC(=N)/[C:1](C)=C/C=[CH2:2]
bonds: broken C1–C2
barrier: 36.1 ± 0.6 kcal/mol

reactant: CC(=N)[C:1]1(C)C=C[CH2:2]1
product: CC(=N)/[C:1](C)=C\C=[CH2:2]
bonds: broken C1–C2
barrier: 39.8 ± 0.6 kcal/mol

reactant: CC1([C:1](C)=[NH:2])[CH:3]=C[CH2:4]1
product: C[C@@]12[C@:1](C)([NH2:2])[C@@H:3]1C=[CH:4]2
bonds: broken C4–H5; formed C1–C3, N2–H5
barrier: 51.6 ± 0.6 kcal/mol

reactant: CC(C1(C)C[CH:3]=[CH:2]1)=[NH:1]
product: CC1=[N:1][C@H:2]2[C@]1(C)C[CH2:3]2
bonds: broken N1–H4; formed N1–C2, C3–H4
barrier: 72.9 ± 0.6 kcal/mol

reactant: CC1([C:1](C)=[NH:2])[CH:3]=C[CH2:4]1
product: C[C@@]12[C@@H:1](C)[NH:2][C@@H:3]1C=[CH:4]2
bonds: broken C4–H5; formed C1–H5, N2–C3
barrier: 74.0 ± 0.6 kcal/mol

reactant: COCC(=[CH2:1])[CH:2](C)[O:3][CH3:4]
product: COC/C([CH3:1])=[CH:2]\C.[O:3]=[CH2:4]
bonds: broken C2–O3, C4–H5; formed C1–H5
barrier: 49.2 ± 0.4 kcal/mol

reactant: COC(C)C(=[CH2:1])[CH2:2][O:3][CH3:4]
product: COC(C)C([CH3:1])=[CH2:2].[O:3]=[CH2:4]
bonds: broken C2–O3, C4–H5; formed C1–H5
barrier: 49.8 ± 0.4 kcal/mol

reactant: COCC(=[CH2:1])[CH:2](C)[O:3][CH3:4]
product: COC/C([CH3:1])=[CH:2]/C.[O:3]=[CH2:4]
bonds: broken C2–O3, C4–H5; formed C1–H5
barrier: 50.3 ± 0.4 kcal/mol

reactant: C=C(C[O:1][CH3:2])C(C)OC
product: C=C(C[OH+:1][CH2-:2])C(C)OC
bonds: broken C2–H3; formed O1–H3
barrier: 89.8 ± 0.4 kcal/mol

reactant: C=[C:1]([CH2:2][O:3][CH3:4])[CH:5](C)OC
product: C=[C:1]=[C:5](C)OC.[CH2:2]=[O:3].[CH4:4]
bonds: broken C1–C2, O3–C4, C5–H6; formed C4–H6
barrier: 93.4 ± 0.4 kcal/mol

reactant: CP[C:3](F)=[CH2:2].N[C@H]1O[C@@H]1C[NH2:1]
product: CP[C@@H:3](F)[CH2:2][NH:1]C[C@H]1O[C@@H]1N
bonds: broken N1–H4; formed N1–C2, H4–C3
barrier: 47.7 ± 0.8 kcal/mol

reactant: C/[CH:1]=[N:2]\CC(Cl)[SH:3]
product: C[C@H:1]1[NH:2]C[C@H](Cl)[S:3]1
bonds: broken S3–H4; formed C1–S3, N2–H4
barrier: 28.2 ± 0.5 kcal/mol

reactant: C/C=N\C[CH:1]([SH:2])[Cl:3]
product: C/C=N\C[CH:1]=[S:2].[ClH:3]
bonds: broken C1–Cl3, S2–H4; formed Cl3–H4
barrier: 43.9 ± 0.5 kcal/mol

reactant: C/[CH:1]=N\[CH2:2][CH:3](Cl)[SH:4]
product: C[CH2:1]N=[CH2:2].Cl[CH:3]=[S:4]
bonds: broken C2–C3, S4–H5; formed C1–H5
barrier: 48.3 ± 0.5 kcal/mol

reactant: C/C=N\[CH2:1][CH:2](S)[Cl:3]
product: C/C=N\[CH:1]=[CH:2]\S.[ClH:3]
bonds: broken C1–H4, C2–Cl3; formed Cl3–H4
barrier: 50.6 ± 0.5 kcal/mol

reactant: S[CH:3](Cl)[CH2:2]/N=C\[CH3:1]
product: C(N=[CH2:2])=[CH2:1].S[CH2:3]Cl
bonds: broken C1–H4, C2–C3; formed C3–H4
barrier: 76.2 ± 0.5 kcal/mol